Computed reactions, easiest found (gas phase, no zero-point energy; reactants and products apart; from a machine-learned potential, ±0.7 kcal/mol)

**C/C=C1/NS1.Nc1noc(Cl)n1**

| product | barrier (kcal/mol) | reaction energy (kcal/mol) | kind |
|---|---|---|---|
| C[C@@H](C1=NS1)[C@]1(N)N=C(Cl)ON1 | 34.5 | -1.8 | addition |
| CCC1=NS1.Nc1noc(Cl)n1 | 36.0 | -8.8 |  |
| C/C(=C1/NS1)C1(Cl)N=C(N)NO1 | 45.5 | -5.4 | addition |
| C[C@@H]([C@H]1NS1)n1oc(Cl)nc1=N | 48.3 | -11.3 | addition |

**N[C@@]1(C=O)C[C@@H]1S**

| product | barrier (kcal/mol) | reaction energy (kcal/mol) | kind |
|---|---|---|---|
| N/C(=C\O)CC=S | 44.9 | -1.1 |  |
| N[C@@]12C[C@@H]1S[C@H]2O | 46.3 | 9.4 |  |
| NC(=C=O)CCS | 47.0 | 1.9 |  |
| NC(C=O)/C=C/S | 51.6 | -2.1 |  |
| CC(N)(C=O)C=S | 62.1 | -5.5 |  |

**C=C(BC(C)(N)CO)CC**

| product | barrier (kcal/mol) | reaction energy (kcal/mol) | kind |
|---|---|---|---|
| C=CCC.CC1(CO)BN1 | 54.4 | 19.6 |  |
| C.C=C(BC(=N)CO)CC | 108.8 | 12.8 | loss of methane |